Loss of ammonia, calculated barrier (gas phase, no zero-point energy; closed-shell steps only; machine-learned potential)

(barrier; kJ/mol)
COC(C)(F)C(=N)N | COC(C)(F)C#N.N | 270 ± 2
CC/N=C/N(SCO)C(C)N | C=CN(/C=N/CC)SCO.N | 321 ± 3
CCC(N)CCCN | C=CCC(N)CC.N | 309 ± 2
CCC(C)(N)CB(O)CO | C=C(CC)CB(O)CO.N | 334 ± 3
N[C@H](O)[C@H]1CO[C@@]1(F)Cl | N.O=C[C@H]1CO[C@@]1(F)Cl | 172 ± 3
CCC(N)CCCN | CC/C=C/CCN.N | 300 ± 2
CC(N)(O)C=C=C=N | CC(=O)C=C=C=N.N | 165 ± 2
CO[SiH2]C(C)ON | C=CO[SiH2]OC.N | 165 ± 2
CCC(N)(CCO)NC | C/C=C(/CCO)NC.N | 297 ± 3
CNC/C(C)=C(/C)NN | CN/C=C(/C)C(C)=N.N | 212 ± 9
CN[C@](N)(C=S)[C@@H](N)F | C/N=C(\C=S)C(N)F.N | 255 ± 3
C/C(COCP)=C(/N)O | CC(=C=O)COCP.N | 166 ± 3